Computed reactant, transition state and product (gas phase, electronic energies; from a machine-learned potential, ±1.3 kcal/mol)

O=C(CF)C1CC1 → C/C=C/C(=O)CF

14
reactant, positions in Å
C 0.76 -0.41 1.51
C 1.42 -0.98 0.31
C -0.02 -0.50 0.21
C -0.23 0.77 -0.51
O 0.57 1.69 -0.49
C -1.51 0.97 -1.29
F -2.33 -0.13 -1.26
H 1.06 0.59 1.80
H 0.46 -1.07 2.30
H 2.15 -0.37 -0.20
H 1.57 -2.05 0.26
H -0.80 -1.24 0.14
H -1.25 1.18 -2.33
H -2.05 1.82 -0.88

14
transition state, 61 kcal/mol above the reactant
C 0.97 -0.91 0.27
C 2.22 -1.04 0.99
C 0.18 0.27 0.09
C -0.96 0.22 -0.77
O -1.30 -0.77 -1.41
C -1.82 1.46 -0.91
F -1.28 2.55 -0.26
H 0.73 -1.70 -0.44
H 0.55 -1.28 1.28
H 2.55 -0.27 1.67
H 2.66 -2.03 1.08
H 0.38 1.16 0.67
H -1.93 1.69 -1.97
H -2.80 1.25 -0.49

14
product, -6 kcal/mol relative to the reactant
C 0.69 -0.98 0.38
C 1.78 -1.15 1.39
C 0.09 0.18 0.10
C -0.98 0.23 -0.92
O -1.37 -0.74 -1.54
C -1.64 1.56 -1.22
F -1.11 2.60 -0.49
H 0.36 -1.86 -0.16
H 1.48 -1.87 2.15
H 2.03 -0.21 1.87
H 2.67 -1.54 0.91
H 0.36 1.10 0.60
H -1.51 1.78 -2.28
H -2.70 1.48 -1.00

Changing bonds at start, saddle and product (Å; atoms numbered as listed): C1-H9 1.08, 1.16, 2.13; C2-C3 1.52, 2.58, 2.51; C2-H9 2.21, 1.71, 1.09